Computed activation energies (gas phase, no zero-point energy; closed-shell steps only)

reactant: C=C/[C:2](=[O+]\COC)[BH2-:1]Br
product: C=C[CH:2](OCOC)[BH:1]Br
bonds: broken B1-H3; formed C2-H3
barrier: 7.5 ± 0.6 kcal/mol

reactant: C[N:2](C(NN)=[CH2:1])[NH:3][CH3:4]
product: C/[N:2]=C(\NN)[CH3:1].[NH:3]=[CH2:4]
bonds: broken N2-N3, C4-H5; formed C1-H5
barrier: 40.9 ± 0.6 kcal/mol

reactant: C[N:2](C(NN)=[CH2:1])[NH:3][CH3:4]
product: C/[N:2]=C(/NN)[CH3:1].[NH:3]=[CH2:4]
bonds: broken N2-N3, C4-H5; formed C1-H5
barrier: 41.8 ± 0.6 kcal/mol

reactant: C=C([NH:1]N)[N:2](C)NC
product: C=C([N-:1]N)[NH+:2](C)NC
bonds: broken N1-H3; formed N2-H3
barrier: 46.9 ± 0.6 kcal/mol

reactant: CNN(C)C(=[CH2:1])[NH:2]N
product: CNN(C)/C([CH3:1])=[N:2]\N
bonds: broken N2-H3; formed C1-H3
barrier: 53.9 ± 0.6 kcal/mol

reactant: CN[N:2](C(NN)=[CH2:1])[CH3:3]
product: CN/[N:2]=C(\NN)[CH2:1][CH3:3]
bonds: broken N2-C3; formed C1-C3
barrier: 74.6 ± 0.6 kcal/mol

reactant: CNCC(C(N)=[CH2:1])=[CH2:2]
product: CNCC1=C(N)[CH2:1][CH2:2]1
bonds: formed C1-C2
barrier: 42.8 ± 0.6 kcal/mol

reactant: C=C(C[NH:2]C)C(N)=[CH2:1]
product: [CH2-]C1=C(N)[CH2:1][NH+:2](C)C1
bonds: formed C1-N2
barrier: 55.3 ± 0.6 kcal/mol

reactant: NC(C(CN[CH3:3])=[CH2:2])=[CH2:1]
product: N/C(=C1\CN[CH2:3][CH2:2]1)[CH3:1]
bonds: broken C3-H4; formed C1-H4, C2-C3
barrier: 62.6 ± 2.1 kcal/mol

reactant: C=C(CNC)C(=[CH2:1])[NH2:2]
product: C=C(CNC)C([CH3:1])=[NH:2]
bonds: broken N2-H3; formed C1-H3
barrier: 64.0 ± 0.6 kcal/mol